Calculated reactions, lowest barriers found (gas phase, no zero-point energy; products apart; machine-learned potential)

**C[C@H]1[C@@](C)(F)[C@@]1(Cl)Br**

| product | barrier (kcal/mol) | reaction energy (kcal/mol) |
|---|---|---|
| C/C=C(/Cl)C(C)(F)Br | 43.9 ± 2.1 | -11.3 ± 0.6 |
| C=C1[C@H](C)[C@]1(Cl)Br.F | 72.0 ± 0.6 | 23.6 ± 0.6 |